Computed reactant, transition state and product (gas phase, electronic energies; from a machine-learned potential, ±3 kJ/mol)

C=C1CONC(C)(F)C1 → C=C1CON=C(C)C1.F (loss of hydrogen fluoride)

Reactant (Å):
C -0.624 -2.560 0.665
C -0.516 -1.239 0.546
C -1.674 -0.294 0.700
O -1.187 0.959 1.183
N -0.352 1.619 0.237
C 0.476 0.735 -0.539
C 1.687 1.489 -1.029
F -0.225 0.320 -1.703
C 0.772 -0.521 0.251
H -1.567 -3.024 0.918
H 0.226 -3.209 0.511
H -2.193 -0.151 -0.252
H -2.383 -0.637 1.450
H -0.975 2.115 -0.397
H 2.315 1.761 -0.186
H 1.372 2.399 -1.539
H 2.249 0.870 -1.724
H 1.252 -0.220 1.183
H 1.462 -1.150 -0.309

Transition state (Å), 156 kJ/mol above it:
C -0.485 -2.555 0.771
C -0.432 -1.233 0.646
C -1.632 -0.342 0.610
O -1.245 0.964 1.144
N -0.349 1.539 0.272
C 0.650 0.839 -0.152
C 1.574 1.406 -1.153
F -0.942 0.832 -1.911
C 0.873 -0.480 0.495
H -1.429 -3.065 0.900
H 0.409 -3.162 0.730
H -1.953 -0.182 -0.422
H -2.431 -0.674 1.263
H -0.793 2.115 -0.453
H 2.566 1.501 -0.705
H 1.226 2.366 -1.515
H 1.618 0.716 -1.991
H 1.280 -0.277 1.493
H 1.615 -1.047 -0.060

Product (Å), at -25 kJ/mol:
C -0.334 -2.729 0.753
C -0.353 -1.400 0.710
C -1.611 -0.577 0.714
O -1.321 0.800 0.964
N -0.489 1.327 -0.047
C 0.594 0.668 -0.217
C 1.555 1.144 -1.252
F -1.074 3.478 -1.481
C 0.882 -0.544 0.615
H -1.249 -3.301 0.834
H 0.595 -3.278 0.709
H -2.128 -0.654 -0.247
H -2.291 -0.870 1.509
H -0.946 2.730 -0.916
H 2.535 1.299 -0.799
H 1.211 2.071 -1.703
H 1.668 0.384 -2.025
H 1.139 -0.186 1.616
H 1.732 -1.100 0.225

Bond lengths, start to saddle to product (Å; atoms in order): N5–H14 1.02, 1.03, 1.71; C6–F8 1.42, 2.37, 3.50; F8–H14 2.34, 1.95, 0.95